Calculated start, saddle point and product (gas phase, electronic energies; ±2 kJ/mol)

C/C(O)=C1/CCC1(C)O → C=C(O)C1=C(C)CC1.O (loss of water)

Reactant (Å):
C -1.851 0.678 1.596
C -1.644 -0.079 0.332
O -2.828 -0.526 -0.194
C -0.471 -0.329 -0.243
C -0.054 -1.153 -1.445
C 1.389 -1.133 -0.871
C 0.961 -0.037 0.145
C 1.431 1.355 -0.233
O 1.240 -0.309 1.507
H -2.370 0.050 2.321
H -2.475 1.551 1.409
H -0.898 0.984 2.016
H -2.639 -1.007 -1.003
H -0.509 -2.139 -1.546
H -0.143 -0.627 -2.397
H 1.624 -2.056 -0.347
H 2.193 -0.876 -1.558
H 2.512 1.447 -0.092
H 0.930 2.100 0.385
H 1.209 1.565 -1.279
H 2.142 -0.030 1.687

Transition state (Å), 265 kJ/mol above it:
C -1.549 0.661 1.443
C -1.682 -0.031 0.212
O -2.739 -0.842 0.066
C -0.601 -0.142 -0.655
C -0.161 -1.310 -1.527
C 1.294 -0.881 -1.161
C 0.710 0.242 -0.341
C 1.365 1.534 -0.020
O 0.795 -0.530 1.608
H -2.387 0.557 2.120
H -1.179 1.676 1.357
H -0.409 0.028 1.744
H -2.588 -1.416 -0.694
H -0.436 -2.306 -1.169
H -0.390 -1.229 -2.588
H 1.819 -1.599 -0.536
H 1.926 -0.569 -1.991
H 2.356 1.363 0.395
H 0.783 2.138 0.670
H 1.481 2.094 -0.951
H 1.338 -0.010 2.208

Product (Å), at 49 kJ/mol:
C -1.720 0.903 1.309
C -1.661 0.031 0.290
O -2.766 -0.718 -0.007
C -0.488 -0.220 -0.532
C -0.170 -1.378 -1.461
C 1.213 -0.680 -1.655
C 0.704 0.388 -0.715
C 1.359 1.606 -0.181
O 1.042 -0.666 2.425
H -2.634 1.033 1.866
H -0.858 1.496 1.562
H 0.148 -0.498 2.110
H -2.553 -1.297 -0.742
H -0.115 -2.359 -0.990
H -0.767 -1.444 -2.372
H 2.057 -1.256 -1.276
H 1.428 -0.351 -2.672
H 1.924 1.360 0.721
H 0.626 2.369 0.079
H 2.052 2.022 -0.911
H 0.928 -0.915 3.343

Changing bonds at start, saddle and product (Å; atoms numbered as listed): C1–H12 1.09, 1.34, 2.47; C7–O9 1.42, 2.10, 3.33; O9–H12 2.55, 1.33, 0.96


C=NNC(CN)OC → C=N/N=C/CN.CO (loss of methanol)

Reactant (Å):
C 1.796 -1.818 -1.302
N 0.679 -1.422 -0.829
N 0.479 -0.069 -0.740
C -0.504 0.358 0.223
C -1.037 1.726 -0.180
N -1.736 1.760 -1.453
O -0.003 0.498 1.533
C 0.246 -0.731 2.189
H 1.941 -2.880 -1.422
H 2.592 -1.132 -1.592
H 1.333 0.480 -0.702
H -1.297 -0.396 0.195
H -1.704 2.072 0.607
H -0.199 2.424 -0.212
H -2.587 1.216 -1.397
H -1.163 1.321 -2.163
H -0.645 -1.363 2.180
H 0.508 -0.491 3.215
H 1.064 -1.281 1.725

Transition state (Å), 223 kJ/mol above it:
C 1.935 -1.647 -1.483
N 0.824 -1.337 -0.932
N 0.631 0.036 -0.750
C -0.519 0.264 -0.014
C -1.196 1.583 -0.268
N -1.859 1.602 -1.563
O 0.284 0.517 1.428
C 0.285 -0.635 2.283
H 2.134 -2.694 -1.657
H 2.660 -0.893 -1.782
H 1.058 0.390 0.551
H -1.171 -0.592 0.158
H -1.920 1.795 0.516
H -0.438 2.366 -0.247
H -2.607 0.921 -1.589
H -1.191 1.331 -2.274
H -0.683 -0.705 2.770
H 1.060 -0.497 3.030
H 0.478 -1.536 1.699

Product (Å), at 30 kJ/mol:
C 2.108 -1.797 -0.702
N 0.892 -1.783 -1.084
N 0.207 -0.656 -0.576
C -1.000 -0.607 -0.989
C -1.895 0.532 -0.617
N -2.337 1.314 -1.767
O 1.419 1.246 1.265
C 1.069 0.747 2.539
H 2.724 -2.620 -1.038
H 2.529 -1.020 -0.069
H 1.022 0.657 0.606
H -1.370 -1.380 -1.663
H -2.779 0.145 -0.109
H -1.375 1.187 0.080
H -2.857 0.741 -2.420
H -1.541 1.690 -2.264
H 1.522 1.397 3.282
H 1.440 -0.270 2.698
H -0.013 0.749 2.698

Changing bonds at start, saddle and product (Å; atoms numbered as listed): N3–H11 1.02, 1.41, 1.95; C4–O7 1.41, 1.67, 3.79; O7–H11 2.60, 1.18, 0.97


C/C=C(\F)OC#CNC → CC/C(F)=[O+]\[C-]=C=NC ([1,6] hydrogen shift)

Reactant (Å):
C -0.060 2.421 2.320
C -0.140 1.596 1.076
C -0.008 2.101 -0.140
F 0.205 3.380 -0.396
O -0.062 1.460 -1.347
C -0.225 0.153 -1.315
C -0.400 -1.030 -1.442
N -0.526 -2.368 -1.598
C 0.638 -3.174 -1.241
H -0.994 2.372 2.878
H 0.143 3.463 2.088
H 0.732 2.058 2.975
H -0.316 0.532 1.137
H -1.393 -2.727 -1.234
H 1.475 -2.870 -1.863
H 0.414 -4.218 -1.446
H 0.923 -3.068 -0.192

Transition state (Å), 224 kJ/mol above it:
C -0.223 1.057 2.122
C -0.661 0.715 0.716
C -0.376 1.615 -0.311
F 0.466 2.605 -0.088
O -0.769 1.595 -1.531
C -1.427 0.315 -1.936
C -0.546 -0.624 -1.660
N 0.098 -1.288 -0.802
C 1.263 -2.121 -1.084
H -0.800 1.879 2.544
H 0.827 1.338 2.150
H -0.354 0.192 2.769
H -1.653 0.285 0.576
H -0.097 -0.469 0.222
H 1.841 -1.720 -1.913
H 0.938 -3.131 -1.327
H 1.880 -2.162 -0.190

Product (Å), at 117 kJ/mol:
C -1.204 2.269 2.407
C -0.826 1.041 1.598
C 0.399 1.199 0.792
F 1.063 2.323 0.892
O 0.881 0.380 0.009
C 0.124 -0.945 -0.123
C 0.828 -1.647 -1.000
N 1.359 -2.505 -1.699
C 1.044 -2.622 -3.118
H -1.375 3.130 1.763
H -0.431 2.532 3.124
H -2.122 2.070 2.952
H -1.598 0.722 0.893
H -0.665 0.149 2.208
H 0.302 -1.891 -3.442
H 0.671 -3.627 -3.303
H 1.958 -2.495 -3.694

Bond lengths, start to saddle to product (Å; atoms in order): N8–H14 1.01, 1.33, 5.14; C2–H14 5.06, 1.40, 1.09